Loss of ethanol: 4 computed examples (gas phase, electronic energies; products apart; closed-shell steps only; machine-learned potential, ±0.5 kcal/mol)

(reaction energy, barrier; kcal/mol)
CC/C(C)=C(\O)C(C)O | CCC(C)=C=O.CCO | 21.3 | 105.2
CCOC(CC(C)=O)=C1CC1 | CC(=O)C=C=C1CC1.CCO | 28.4 | 71.0
CCOC(O)CSC | CCO.CSCC=O | 14.4 | 46.7
CCOC(C)C(N)=S | C=CC(N)=S.CCO | 21.1 | 71.2